Lowest calculated barriers found (electronic energies, gas phase; reactants and products apart; closed-shell steps only)

Reactant: O=C=C1O[C@]2(CO2)[C@@H]1S
Product: [O+]#C[C@H]1O[C@]2(CO2)[C@@H]1[S-]
Barrier: 39 ± 1 kcal/mol
Reaction energy: +24 ± 2 kcal/mol

Reactant: O=C=C1O[C@]2(CO2)[C@@H]1S
Product: O=C1CC(=O)C(S)C1=O
Barrier: 43 ± 1 kcal/mol
Reaction energy: -70 ± 1 kcal/mol

Reactant: O=C=C1O[C@]2(CO2)[C@@H]1S
Product: O=C1CC(=O)/C(=C\S)O1
Barrier: 52 ± 2 kcal/mol
Reaction energy: -80 ± 1 kcal/mol

Reactant: COC(=O)OCC1CCC1.P
Product: COC(O)(P)OCC1CCC1
Barrier: 57 ± 1 kcal/mol
Reaction energy: +13 ± 1 kcal/mol

Reactant: COC(=O)OCC1CCC1.P
Product: CO.O=C(P)OCC1CCC1
Barrier: 66 ± 1 kcal/mol
Reaction energy: +9 ± 1 kcal/mol

Reactant: COC(=O)OCC1CCC1.P
Product: COC(OP)OCC1CCC1
Barrier: 71 ± 1 kcal/mol
Reaction energy: +7 ± 1 kcal/mol

Reactant: COC(=O)OCC1CCC1.P
Product: COC=O.POCC1CCC1
Barrier: 74 ± 1 kcal/mol
Reaction energy: +3 ± 1 kcal/mol

Reactant: C=P.COC(=O)OCC(C)(C)C
Product: C=POC.CC(C)(C)COC=O
Barrier: 58 ± 1 kcal/mol
Reaction energy: -5 ± 1 kcal/mol